Easiest reactions found, calculated (gas phase, electronic energies; reactants and products apart; from a machine-learned potential)

[N-]=[N+]=NC[SiH3].c1c[nH]cn1

| product | barrier (kcal/mol) | reaction energy (kcal/mol) | kind |
|---|---|---|---|
| [SiH3]CN1N=N[C@@H]2NC=N[C@@H]21 | 25.8 ± 0.7 | -14.0 ± 0.7 | [3+2] cycloaddition |
| [SiH3]CN1N=N[C@@H]2N=CN[C@@H]21 | 28.6 ± 0.7 | -11.1 ± 0.7 | [3+2] cycloaddition |

* * *

Br.Fc1ccc(CS)cc1

| product | barrier (kcal/mol) | reaction energy (kcal/mol) | kind |
|---|---|---|---|
| FC1=CC=C(CS)C(Br)C1 | 37.7 ± 0.8 | 8.9 ± 0.8 | addition |
| FC1=C[C@@H](Br)[C@H](CS)C=C1 | 41.9 ± 0.8 | 12.6 ± 0.8 | addition |
| FC1=CCC(Br)(CS)C=C1 | 42.8 ± 0.8 | 12.1 ± 0.8 | addition |
| FC1(Br)C=CC(CS)=CC1 | 43.1 ± 0.8 | 10.8 ± 0.8 | addition |
| Fc1ccc(CBr)cc1.S | 45.2 ± 0.7 | -0.1 ± 0.7 |  |
| FC1=CC=C(CS)CC1Br | 45.5 ± 0.8 | 11.6 ± 0.8 | addition |
| F[C@@H]1C=CC(CS)=C[C@H]1Br | 51.9 ± 0.8 | 12.4 ± 0.8 | addition |

* * *

C=CC(=C)C.CSCS

| product | barrier (kcal/mol) | reaction energy (kcal/mol) | kind |
|---|---|---|---|
| C/C=C(\C)CSCSC | 49.4 ± 0.7 | -23.6 ± 0.6 | addition |
| C=CC(C)(C)[S+]([CH2-])CS | 53.3 ± 2.1 | 33.3 ± 0.6 | addition |
| C/C=C(/C)CCSCS | 55.0 ± 2.1 | -20.7 ± 0.6 | addition |

* * *

Br.SCBr

| product | barrier (kcal/mol) | reaction energy (kcal/mol) | kind |
|---|---|---|---|
| BrCBr.S | 53.3 ± 0.3 | 3.0 ± 0.3 |  |

* * *

C/C(=C/N=C=O)N(C)P

| product | barrier (kcal/mol) | reaction energy (kcal/mol) | kind |
|---|---|---|---|
| C/C(=C/N=C\[O-])[N+](C)=P | 32.7 ± 0.6 | 20.0 ± 0.6 | [1,6] hydrogen shift |
| CC(=O)/N=C\C(C)=N\P | 60.9 ± 0.7 | 2.4 ± 0.6 | [1,5] shift of a group |
| CC1=CN(C=O)PN1C | 61.2 ± 2.1 | -16.8 ± 0.6 |  |
| C/C(CN=C=O)=[N+](/C)[PH-] | 65.6 ± 0.6 | 14.6 ± 0.6 | [1,4] hydrogen shift |
| C=C(/C=N\C=O)N(C)P | 73.9 ± 0.6 | 18.1 ± 0.6 | [1,5] hydrogen shift |
| CC1C=NC(=O)CN1P | 77.2 ± 2.1 | 0.2 ± 0.6 |  |

* * *

C=COC.O=CCS

| product | barrier (kcal/mol) | reaction energy (kcal/mol) | kind |
|---|---|---|---|
| COC(C)O/C=C/S | 32.2 ± 0.6 | -11.7 ± 0.6 | addition |
| COC(C)SCC=O | 36.6 ± 0.6 | -22.5 ± 0.6 | addition |
| COCCC(=O)CS | 47.0 ± 0.6 | -26.7 ± 0.6 | addition |
| COCCO/C=C/S | 50.1 ± 0.6 | -1.2 ± 0.6 | addition |
| COCCSCC=O | 54.9 ± 0.6 | -19.1 ± 0.6 | addition |
| CO/C=C/C(O)CS | 59.0 ± 0.6 | -14.4 ± 0.6 | addition |

* * *

C=CC(=C)OC.CN=[N+]=[N-]

| product | barrier (kcal/mol) | reaction energy (kcal/mol) | kind |
|---|---|---|---|
| C=C(OC)C1CN=NN1C | 17.9 ± 0.7 | -25.7 ± 0.7 | [3+2] cycloaddition |
| C=C(OC)C1CN(C)N=N1 | 20.4 ± 0.7 | -25.2 ± 0.7 | [3+2] cycloaddition |
| C=CC1(OC)CN=NN1C | 23.5 ± 0.7 | -24.2 ± 0.7 | [3+2] cycloaddition |
| C=CC1(OC)CN(C)N=N1 | 25.1 ± 0.7 | -20.7 ± 0.7 | [3+2] cycloaddition |
| C=CC1(OC)CN1C.N#N | 41.6 ± 0.7 | -48.3 ± 0.7 |  |
| COC1=CCN(C)[N+](=[N-])C1 | 50.3 ± 2.1 | 3.0 ± 0.7 | [4+2] cycloaddition |
| C=CC1(OC)CN1/N=N\C | 52.5 ± 0.7 | 10.7 ± 0.7 | [2+1] cycloaddition |

* * *

CS(=O)CS.c1ccncc1

| product | barrier (kcal/mol) | reaction energy (kcal/mol) | kind |
|---|---|---|---|
| C[S+]([CH-]S)OC1C=CC=CN1 | 42.3 ± 0.8 | 32.7 ± 0.8 | addition |
| CS(=O)CSC1C=CN=CC1 | 46.4 ± 0.8 | 8.4 ± 0.8 | addition |
| C[S+]([CH-]S)OC1C=CN=CC1 | 74.3 ± 0.8 | 41.6 ± 0.8 | addition |
| C[S+]([CH-]S)OC1C=CC=NC1 | 76.6 ± 0.8 | 41.4 ± 0.8 | addition |
| [CH2-][S+](CS)OC1C=CN=CC1 | 79.0 ± 0.8 | 44.6 ± 0.8 | addition |
| [CH2-][S+](CS)OC1CC=CC=N1 | 80.2 ± 0.8 | 40.8 ± 0.8 | addition |